Calculated reactions, lowest barriers found (gas phase, electronic energies; reactants and products apart; closed-shell steps only)

Start: N[C@@]1(CF)OSC[C@H]1Br
→ N=C(CF)C(Br)CSO: barrier 39.8 ± 0.7 kcal/mol; reaction energy 5.9 ± 0.6 kcal/mol
→ NSCC(Br)C(=O)CF: barrier 55.1 ± 2.1 kcal/mol; reaction energy 0.7 ± 0.6 kcal/mol
→ Br.NC1(CF)C=CSO1: barrier 60.5 ± 0.6 kcal/mol; reaction energy 15.8 ± 0.6 kcal/mol
→ N[C@](O)(CF)[C@H](Br)C=S: barrier 76.2 ± 0.7 kcal/mol; reaction energy -1.2 ± 0.6 kcal/mol

Start: O=[S+]CN([O-])CO
→ [O-]/[N+](=C/O)CSO: barrier 21.8 ± 2.1 kcal/mol; reaction energy -10.7 ± 2.1 kcal/mol
→ C=O.O=NC[SH]=O: barrier 38.0 ± 2.1 kcal/mol; reaction energy 27.1 ± 2.1 kcal/mol
→ O=NCS(=O)CO: barrier 38.7 ± 2.1 kcal/mol; reaction energy 2.0 ± 2.1 kcal/mol
→ O=NCSOCO: barrier 52.7 ± 2.1 kcal/mol; reaction energy -6.8 ± 2.1 kcal/mol
→ O=S=CN(O)CO: barrier 53.1 ± 2.1 kcal/mol; reaction energy -21.5 ± 2.1 kcal/mol

Start: C#CC(C)(C)CC(=O)F
→ C=C(F)OC=C=C(C)C: barrier 55.8 ± 0.6 kcal/mol; reaction energy 31.4 ± 0.6 kcal/mol
→ C#CC(C)(C)C=C=O.F: barrier 60.8 ± 0.6 kcal/mol; reaction energy 31.5 ± 0.6 kcal/mol
→ C#CC(=C)C.C=C(O)F: barrier 66.6 ± 0.6 kcal/mol; reaction energy 44.4 ± 0.6 kcal/mol
→ C=C=O.CC(C)=C=CF: barrier 79.1 ± 0.6 kcal/mol; reaction energy 41.6 ± 0.6 kcal/mol
→ C=C1C(C(=O)F)C1(C)C: barrier 80.9 ± 2.1 kcal/mol; reaction energy 1.1 ± 0.6 kcal/mol
→ CC1(C)C#CC(O)(F)C1: barrier 85.7 ± 0.6 kcal/mol; reaction energy 61.6 ± 0.6 kcal/mol
→ C=C1CC1(C)CC(=O)F: barrier 102.6 ± 0.6 kcal/mol; reaction energy 2.4 ± 0.6 kcal/mol

Start: Cc1[nH+][c-]co1.[SiH3]CC=S
→ C[C@@H]1N[C][C@@H]([SiH2]CC=S)O1: barrier 20.8 ± 0.7 kcal/mol; reaction energy -23.9 ± 0.7 kcal/mol